Calculated reaction path (gas phase, electronic energies; from a machine-learned potential, ±0.6 kcal/mol)

C[C@]1(SBr)CC[C@H]1Cl → C=C1CCC1Cl.SBr

16
reactant, positions in Å
C -1.167 1.502 -0.362
C -0.455 0.144 -0.244
S -1.424 -0.884 -1.364
Br -0.664 -2.918 -1.123
C -0.202 -0.450 1.167
C 1.263 -0.756 0.777
C 1.090 0.179 -0.423
Cl 1.796 -0.279 -1.976
H -2.047 1.465 -1.006
H -1.496 1.838 0.618
H -0.489 2.244 -0.781
H -0.819 -1.304 1.436
H -0.288 0.317 1.935
H 2.040 -0.481 1.484
H 1.393 -1.788 0.465
H 1.447 1.183 -0.206

16
transition state, 55 kcal/mol above the reactant
C -1.191 1.365 -0.460
C -0.235 0.472 0.045
S -1.244 -0.944 -1.173
Br -1.387 -3.113 -1.958
C -0.031 -0.167 1.417
C 1.325 -0.707 0.897
C 1.270 0.384 -0.183
Cl 1.928 0.077 -1.787
H -1.939 0.344 -1.398
H -2.047 1.629 0.148
H -0.905 2.035 -1.261
H -0.776 -0.887 1.743
H 0.101 0.603 2.179
H 2.179 -0.696 1.566
H 1.207 -1.691 0.449
H 1.725 1.307 0.172

16
product, +22 kcal/mol relative to the reactant
C -1.017 1.462 -0.443
C -0.039 0.924 0.275
S -1.314 -1.691 -1.351
Br -2.295 -3.486 -2.139
C 0.044 0.051 1.511
C 1.383 -0.500 0.946
C 1.434 0.729 0.017
Cl 1.970 0.518 -1.659
H -2.240 -0.834 -1.791
H -2.042 1.431 -0.101
H -0.803 1.942 -1.389
H -0.764 -0.662 1.659
H 0.190 0.633 2.421
H 2.216 -0.631 1.631
H 1.224 -1.408 0.369
H 2.031 1.534 0.440

Bond lengths, start to saddle to product (Å; atoms in order): C1–H9 1.09, 1.58, 2.93; C2–S3 1.80, 2.12, 3.33; S3–H9 2.46, 1.48, 1.34


C[C@@]12[C@@H](CS[C@H]1N)[C@H]2Br → C[C@@]1(Br)C=CCS[C@H]1N

19
reactant, positions in Å
C 1.736 0.811 0.205
C 0.410 0.244 -0.228
C -0.827 0.707 0.535
N -0.489 1.244 1.834
S -1.994 -0.717 0.599
C -0.973 -1.884 -0.347
C 0.305 -1.180 -0.727
C 0.247 -0.036 -1.693
Br -1.340 0.384 -2.669
H 2.529 0.440 -0.444
H 1.725 1.899 0.156
H 1.971 0.529 1.229
H -1.319 1.502 -0.026
H -0.260 0.495 2.475
H -1.285 1.730 2.224
H -1.525 -2.206 -1.230
H -0.759 -2.751 0.273
H 1.198 -1.790 -0.766
H 1.109 0.137 -2.317

19
transition state, 41 kcal/mol above the reactant
C 1.709 1.237 0.307
C 0.577 0.376 -0.111
C -0.741 0.537 0.582
N -0.680 1.461 1.688
S -1.418 -1.069 1.140
C -1.168 -1.953 -0.420
C 0.181 -1.738 -0.993
C 0.706 -0.456 -1.248
Br -0.507 0.640 -2.951
H 2.577 1.085 -0.328
H 1.384 2.279 0.256
H 1.979 1.058 1.348
H -1.420 0.934 -0.179
H -0.245 1.032 2.497
H -1.614 1.737 1.958
H -1.907 -1.584 -1.140
H -1.354 -3.004 -0.222
H 0.739 -2.594 -1.349
H 1.661 -0.420 -1.749

19
product, -10 kcal/mol relative to the reactant
C 1.613 1.028 0.493
C 0.504 0.609 -0.457
C -0.885 0.614 0.183
N -1.113 1.799 0.966
S -1.103 -0.889 1.206
C -0.959 -2.108 -0.117
C 0.208 -1.845 -1.013
C 0.839 -0.679 -1.150
Br 0.441 1.969 -1.907
H 2.576 0.963 -0.009
H 1.471 2.052 0.831
H 1.622 0.350 1.348
H -1.629 0.572 -0.612
H -0.553 1.795 1.809
H -2.082 1.849 1.247
H -1.890 -2.138 -0.688
H -0.850 -3.078 0.369
H 0.560 -2.686 -1.599
H 1.690 -0.620 -1.818

Bond lengths, start to saddle to product (Å; atoms in order): C2–C7 1.51, 2.33, 2.53; C8–Br9 1.91, 2.36, 2.78; C2–Br9 3.01, 3.05, 1.99